Calculated relative energies of isomers, kcal/mol (electronic energies, gas phase; best shapes found; ±0.6 kcal/mol)

C/N=C(\C#N)CCN=C=S < CN1CCC1(C#N)SC#N < C=NCCC(=C=N)SC#N
0.0, 19.2, 34.2

C=C(C=O)C(N)(N)NO < C/C(=C\[O-])C(N)(N)[NH+]=O < NC(N)(NO)C1=COC1
0.0, 25.1, 27.3

CC1CC(=O)NN1 < CC1CC(O)=NN1 < CC(CC=O)N=N < CC(C=C=O)NN < CC1CC(O)=[NH+][N-]1 < C[C@H]1C[C@]2(O)NN12
0.0, 7.6, 27.9, 34.3, 42.0, 45.4

CCC1[SiH2]CCC1=S < C=C1SC[SiH2]C1CC < CCC1[SiH2][CH-][S+]=C1C < CCC1[SiH-]C[S+]=C1C < C=C1[SH+]C[SiH2][C-]1CC
0.0, 1.2, 29.3, 40.5, 62.1

CC12CC(=[NH2+])[BH-](Cl)[SiH]1S2 < C=C(C)[SiH]1[S+]=C(N)[BH-]1Cl < C=C1C[SiH2][BH-](Cl)C(N)=[S+]1 < CC12C[SiH]1[BH-](Cl)C(N)=[S+]2 < C[C@]12C[Si@H]1B(Cl)[C@H](N)S2
0.0, 2.8, 18.9, 24.4, 37.4

CB1O[C@H]2SCCN2[C@@H]1C < C=C[N+]1=CS[B-](C)(O)C1C < C=CN1[C@H](S)OB(C)[C@H]1C < C/C=[N+]1\[C@H]([S-])OB(C)[C@H]1C < C=CNC(S)OB(C)C=C < C=C[NH+]1C([S-])OB(C)C1C < C=CN(C=C)C(S)OBC < [CH-]=C[NH+]1C(S)OB(C)C1C
0.0, 3.8, 15.6, 27.8, 31.6, 37.2, 43.2, 83.5